[1,5] shift of a group, calculated reaction energy and barrier (gas phase, no zero-point energy; closed-shell steps only; machine-learned potential)

(reaction energy, barrier; kcal/mol)
CCOCOC#CC(F)=S>>CCOCSC(F)=C=C=O  -19.7 ± 0.7  28.7 ± 0.7
C#C/N=C\C(C)Br>>C/C=C\N=C=CBr  -6.5 ± 0.5  45.6 ± 0.5
N=CN=C1CCC1>>C=C1CCNC=N1  -21.2 ± 0.5  57.8 ± 2.1
CC1=N/C(=C\F)CS1>>CC(=S)/N=C1\CC1F  43.2 ± 0.6  62.4 ± 0.6
CCCC(C)=C=C(F)C(C)=S>>CCCC#C/C(F)=C(/C)SC  5.7 ± 0.8  68.0 ± 0.8
CC[N+](C)(C)CCC(C)=O>>CCN(C)CC/C(C)=[O+]\C  32.6 ± 0.7  73.1 ± 0.7
CC[N+](C)(C)CCCO>>CCN(C)CCC[OH+]C  43.6 ± 0.6  73.8 ± 0.6
CC[N+](C)(C)COC(C)=O>>CCN(C)CO/C(C)=[O+]\C  36.5 ± 0.7  74.7 ± 0.7
CC[N+](C)(C)CCC(=O)O>>CCN(C)CCC(=[OH+])OC  36.5 ± 0.7  77.0 ± 0.8
C=C1C(=S)C=CC1(C)O>>C=C1C(C)=CC=C1SO  12.2 ± 0.6  82.3 ± 0.6